Isomers by computed energy, kcal/mol (gas phase, electronic energies; best shapes found)

isomer,energy
O=C1SCCC1CF,0.0
C=C1CCSC1(O)F,16.2 ± 0.6
OC1=C(CF)CCS1,18.8 ± 0.6
C/C=C(/CF)C(O)=S,22.3 ± 0.6
C=CC(CF)C(O)=S,26.1 ± 0.6
O=C=C(CF)CCS,31.5 ± 0.6

isomer,energy
CCC(=O)/C=C/O,0.0
CC/C(O)=C\C=O,1.4 ± 0.3
CCC(O)=C=CO,28.4 ± 0.3

isomer,energy
CO[C@]1(C)CCO[C@H]1N,0.0
COC(C)CCOC=N,6.0 ± 0.6
COC(C)(C=N)CCO,9.1 ± 0.6

isomer,energy
NC1(C=O)CS1,0.0
N/C(C=O)=C/S,0.6 ± 0.4
N=C(C=O)CS,1.4 ± 0.4
NC(C=O)C=S,8.8 ± 0.4
N=C1[C@H](O)[C@H]1S,36.8 ± 0.4

isomer,energy
N=C(Cl)C(O)C=O,0.0
N=C(Cl)/C(O)=C\O,6.1 ± 0.5
O=CC(O)/C=N\Cl,26.6 ± 0.5

isomer,energy
O=C1C[C@H](S)NS[C@@]1(Cl)Br,0.0
OC1=C[C@H](S)NS[C@@]1(Cl)Br,10.4 ± 0.7
[O-]C1=C(Cl)[S+](Br)NC(S)C1,17.9 ± 0.7
O=C1C[C@H]([S-])[NH2+]S[C@@]1(Cl)Br,30.6 ± 0.7

isomer,energy
C/C(CF)=N\C(C)(C)C,0.0
C/C(F)=C\NC(C)(C)C,0.3 ± 0.6
C/C(=C\F)NC(C)(C)C,3.5 ± 0.6
C=C([CH-]F)[NH2+]C(C)(C)C,59.0 ± 0.6

isomer,energy
CC(C=O)CCCC(=O)CO,0.0
CC1=COC(O)(CO)CCC1,2.9 ± 0.5
C/C(=C/O)CCCC(=O)CO,4.5 ± 0.5
CC(C=O)CC/C=C(\O)CO,12.4 ± 0.5
C=CC(O)(CO)OCC(=C)C,30.0 ± 0.5

isomer,energy
C[C@H]1C[Si@@H](N)[C@H]1C,0.0
C[C@H]1CN[SiH2][C@@H]1C,0.2 ± 0.5
C/C=C(/C)C[SiH2]N,2.8 ± 0.5
C/C=C(\C)C[SiH2]N,3.5 ± 0.5
C=C(C)C(C)[SiH2]N,5.0 ± 0.5

isomer,energy
O=C(Cl)ONCS,0.0
O=C(Cl)SCNO,0.0
OC1(Cl)ONCS1,7.0 ± 0.5